Easiest reactions found, calculated (gas phase, no zero-point energy; relative to separate molecules; closed-shell steps only; from a machine-learned potential)

reaction, reaction energy, barrier (kcal/mol)
C=C(C)/N=C/N.O=CSC#CF>>C=C(C)N(C=N)/C(F)=C/SC=O,-51.6 ± 0.8,3.9 ± 0.8
C=C(C)/N=C/N.O=CSC#CF>>CC1=NC(N)C(SC=O)=C(F)C1,-73.0 ± 0.8,12.0 ± 0.8
FC#CCC1NO1>>NC(=O)CC#CF,-70.6 ± 0.5,39.2 ± 2.1
FC#CCC1NO1>>N=C(O)CC#CF,-59.2 ± 0.5,39.3 ± 2.1
FC#CCC1NO1>>[O-]/[NH+]=C/CC#CF,-5.2 ± 0.5,44.1 ± 0.5
FC#CCC1NO1>>ON/C=C\C#CF,-8.8 ± 0.5,63.7 ± 0.5
NC(N)CS.O=C1C=C1CS>>NC(N)CSC1(CS)C=C1O,-4.6 ± 0.8,28.4 ± 0.8
NC(N)CS.O=C1C=C1CS>>NC(N)CSCC(=C=O)CS,-42.2 ± 0.8,45.4 ± 2.2
C=C(N)/C=C\F.CCN(O)C=N>>CCN(O)C(N)CC(=N)/C=C\F,-15.0 ± 0.8,29.8 ± 0.8
C/N=C\C=C\OC>>C=N/C=C\COC,4.8 ± 0.5,37.3 ± 0.5
CCNC1(OCC)[BH2-][S+]=C1C>>CC/[O+]=C1\[BH2-]SC(C)N1CC,-39.5 ± 0.8,63.7 ± 0.8